Calculated reactions, lowest barriers found (gas phase, no zero-point energy; reactants and products apart; closed-shell steps only; from a machine-learned potential)

{
  "reactant": "C/C(C#N)=N\\C=O",
  "reactions_kcal_mol": [
    {
      "product": "C=C(C#N)/N=C\\O",
      "barrier": 32.2,
      "reaction_energy": 4.0,
      "error": 0.5,
      "type": "[1,5] hydrogen shift"
    }
  ]
}

{
  "reactant": "CC#CN.O/C=N/C1CN1",
  "reactions_kcal_mol": [
    {
      "product": "CC=C=N.O=CNC1CN1",
      "barrier": 10.6,
      "reaction_energy": -20.5,
      "error": 0.7
    },
    {
      "product": "C/C=C(\\N)N(C=O)C1CN1",
      "barrier": 24.8,
      "reaction_energy": -48.3,
      "error": 0.7,
      "type": "addition"
    },
    {
      "product": "C/C=C(\\N)C(O)/N=C1/CN1",
      "barrier": 39.5,
      "reaction_energy": -25.8,
      "error": 0.8,
      "type": "addition"
    }
  ]
}

{
  "reactant": "CCOC(C)SSN",
  "reactions_kcal_mol": [
    {
      "product": "C=COCC.NSS",
      "barrier": 60.0,
      "reaction_energy": 23.0,
      "error": 0.6
    },
    {
      "product": "CCOC(C)S.N=S",
      "barrier": 66.5,
      "reaction_energy": 48.0,
      "error": 2.1
    },
    {
      "product": "C=C.CC(O)SSN",
      "barrier": 71.3,
      "reaction_energy": 18.4,
      "error": 0.6,
      "type": "loss of ethylene"
    },
    {
      "product": "C=CSSN.CCO",
      "barrier": 72.9,
      "reaction_energy": 21.5,
      "error": 0.6,
      "type": "loss of ethanol"
    },
    {
      "product": "CC=O.C[CH-][SH+]SN",
      "barrier": 76.9,
      "reaction_energy": 58.0,
      "error": 0.6,
      "type": "loss of acetaldehyde"
    }
  ]
}

{
  "reactant": "C=CC(OC)/C(C)=C(/O)Br",
  "reactions_kcal_mol": [
    {
      "product": "Br.C=CC(OC)C(C)=C=O",
      "barrier": 42.2,
      "reaction_energy": 11.8,
      "error": 0.8,
      "type": "loss of hydrogen bromide"
    }
  ]
}

{
  "reactant": "C/N=C(\\O)S.C1O[Si]12CS2",
  "reactions_kcal_mol": [
    {
      "product": "CN=C=S.O[Si]1(CS)CO1",
      "barrier": 11.6,
      "reaction_energy": -43.4,
      "error": 0.7
    }
  ]
}

{
  "reactant": "C=C[C@](C)(S[SiH2]C)[C@H](C)CC",
  "reactions_kcal_mol": [
    {
      "product": "CC[C@@H](C)/C(C)=C/C[Si@H](C)S",
      "barrier": 46.4,
      "reaction_energy": -14.5,
      "error": 0.9
    },
    {
      "product": "C=CC(=C)C(C)CC.C[SiH2]S",
      "barrier": 55.2,
      "reaction_energy": 17.9,
      "error": 2.1
    },
    {
      "product": "CC[C@@H](C)[C@@]1(C)S[Si@H](C)[C@@H]1C",
      "barrier": 59.7,
      "reaction_energy": -16.4,
      "error": 0.8
    },
    {
      "product": "C=C[C@@H](C)[C@H](C)CC.C[SiH]=S",
      "barrier": 68.6,
      "reaction_energy": 15.1,
      "error": 2.2
    },
    {
      "product": "C[SiH2]S[C@@]1(C)CC[C@@H](C)[C@H]1C",
      "barrier": 106.2,
      "reaction_energy": -15.9,
      "error": 0.8
    },
    {
      "product": "C=C=C(C)S[SiH2]C.CCCC",
      "barrier": 131.0,
      "reaction_energy": 32.4,
      "error": 0.8
    }
  ]
}

{
  "reactant": "C=C[C@]1(CN)O[C@H]1P(C)Cl",
  "reactions_kcal_mol": [
    {
      "product": "C=C/C(=C/N)C(O)P(C)Cl",
      "barrier": 61.1,
      "reaction_energy": -20.4,
      "error": 0.8
    },
    {
      "product": "C/C=C1/OC1P(C)Cl.C=N",
      "barrier": 64.5,
      "reaction_energy": 31.9,
      "error": 0.7
    },
    {
      "product": "C=C[C@]1(CN)O[C@H]1P=C.Cl",
      "barrier": 65.7,
      "reaction_energy": 40.9,
      "error": 0.7,
      "type": "loss of hydrogen chloride"
    },
    {
      "product": "C=C=C(CN)C(O)P(C)Cl",
      "barrier": 73.9,
      "reaction_energy": 1.7,
      "error": 0.7
    },
    {
      "product": "C[C@@H]1NC[C@]12O[C@H]2P(C)Cl",
      "barrier": 77.8,
      "reaction_energy": 8.3,
      "error": 0.7
    }
  ]
}

{
  "reactant": "C=C(C)C1(C)SCN1CO",
  "reactions_kcal_mol": [
    {
      "product": "C=C(C)/C(C)=[N+](/CO)C[S-]",
      "barrier": 26.4,
      "reaction_energy": 8.3,
      "error": 0.8,
      "type": "ring opening"
    },
    {
      "product": "C=C(C)C1(C)NCS1.C=O",
      "barrier": 42.0,
      "reaction_energy": 18.5,
      "error": 0.7,
      "type": "loss of formaldehyde"
    },
    {
      "product": "CC(C)=C(C)SC/N=C\\O",
      "barrier": 50.4,
      "reaction_energy": -15.0,
      "error": 0.7
    },
    {
      "product": "C[C@H]1COCN2CS[C@]12C",
      "barrier": 70.0,
      "reaction_energy": -11.6,
      "error": 0.7
    }
  ]
}